Lowest calculated barriers found (gas phase, electronic energies; reactants and products apart)

Reactions of C#CC1(C)COCOC1=N

| product | reaction energy (eV) | barrier (eV) | kind |
|---|---|---|---|
| C=C=C(C)COCOC#N | 0.62 ± 0.03 | 2.33 ± 0.03 |  |
| C#CC(C)(C#N)COCO | 0.16 ± 0.03 | 2.63 ± 0.03 |  |
| C#CC(C)(C)C(=N)OC=O | -0.52 ± 0.03 | 3.90 ± 0.09 |  |
| C=C1N=C2OCOCC12C | 0.02 ± 0.03 | 3.99 ± 0.04 |  |
| CC12COC=C1COC2=N | -1.13 ± 0.03 | 4.01 ± 0.03 |  |
| C#CC(C)COCOC#N | 0.78 ± 0.03 | 4.22 ± 0.03 |  |

Reactions of C=C=NC(C)OCC

| product | reaction energy (eV) | barrier (eV) | kind |
|---|---|---|---|
| C=COCC.CC#N | -0.26 ± 0.02 | 1.53 ± 0.03 |  |
| C=C/N=C/C.CC=O | 0.02 ± 0.02 | 1.86 ± 0.02 | loss of acetaldehyde |
| C#C/N=C/C.CCO | 1.29 ± 0.02 | 2.74 ± 0.02 | loss of ethanol |
| CC=O.CCCC#N | -0.94 ± 0.02 | 3.24 ± 0.03 | loss of acetaldehyde |

Reactions of CC(C)=C=CO

| product | reaction energy (eV) | barrier (eV) | kind |
|---|---|---|---|
| CC(C)=CC=O | -1.07 ± 0.01 | 2.06 ± 0.01 | [1,3] hydrogen shift |
| C#CC(C)(C)O | 0.06 ± 0.01 | 2.96 ± 0.01 | [1,3] shift of a group |
| C#CC(=C)C.O | 0.57 ± 0.01 | 3.14 ± 0.01 | loss of water |
| C.CC#CC=O | 0.54 ± 0.01 | 3.55 ± 0.01 | loss of methane |

Reactions of C/C(O)=C\Br.O=C=C(Cl)C=S

| product | reaction energy (eV) | barrier (eV) | kind |
|---|---|---|---|
| CC(=O)[C@H](Br)[C@@H](S)C(Cl)=C=O | -1.20 ± 0.03 | 0.48 ± 0.03 | addition |
| C[C@]1(O)C(=O)C(Cl)=CS[C@@H]1Br | -2.13 ± 0.03 | 0.61 ± 0.03 | [4+2] cycloaddition |
| C/C(=C\Br)OC(S)C(Cl)=C=O | -0.22 ± 0.03 | 1.50 ± 0.03 | addition |

Reactions of [SiH3]C#CC(=C=S)C#CNS

| product | reaction energy (eV) | barrier (eV) | kind |
|---|---|---|---|
| [SiH3]/C=C1\C(=C=S)C1=C=NS | 0.38 ± 0.03 | 2.12 ± 0.03 |  |
| SNC#CC1=C2S[SiH2]C=C12 | -0.26 ± 0.03 | 2.91 ± 0.03 |  |

Reactions of C=NC1NC1=C.OC=S

| product | reaction energy (eV) | barrier (eV) | kind |
|---|---|---|---|
| C=NC1NC1=C.O=CS | -0.04 ± 0.03 | 0.37 ± 0.03 | hydrogen shift, carried by another molecule |
| C=NC1=C(CC(O)S)N1 | 0.56 ± 0.03 | 2.06 ± 0.03 | addition |